Computed reactions and their energies (gas phase, no zero-point energy; reactants and products apart; from a machine-learned potential)

CC1=C(O)COCO1

| product | reaction energy (kcal/mol) |
|---|---|
| C=C(O)C(C)=O.C=O | 6 ± 1 |
| CC1OCOCC1=O | -7 ± 1 |
| C=C=C(O)COCO | 28 ± 1 |

C#C[C@@]1(N=C)O[C@@H]1C

| product | reaction energy (kcal/mol) |
|---|---|
| C#C/C(=N/C)OC=C | -7 ± 1 |
| C#C[C-](N=C)/[O+]=C\C | 32 ± 2 |
| C#N.C=C=C1OC1C | 13 ± 1 |
| C#CC1=NCC(C)O1 | -34 ± 1 |
| C#CC(O)(C=C)N=C | -5 ± 1 |

CCC1CN1C=O

| product | reaction energy (kcal/mol) |
|---|---|
| C/C=C/C/N=C\O | -3 ± 1 |
| CCC1CN=CO1 | -17 ± 1 |
| CC/C=C/N=C\O | -6 ± 1 |
| C=C(CC)/N=C\O | -9 ± 1 |
| CCC(C)N=C=O | -30 ± 1 |

CC(=N)CCl.NSN1C=CC1

| product | reaction energy (kcal/mol) |
|---|---|
| C=C(CCl)NC1CCN1SN | -27 ± 1 |
| C[C@@H](CCl)N[C@H]1C=CN1SN | -18 ± 1 |
| C/C(CCl)=N/C1CCN1SN | -26 ± 1 |
| C[C@@](CCl)(N[C@@H]1C=NC1)SN | -24 ± 1 |

CC#CC1(Cl)CCOO1

| product | reaction energy (kcal/mol) |
|---|---|
| CC(Cl)=C=C1CCOO1 | 0 ± 1 |
| CC#CC(=O)Cl.CC=O | -51 ± 1 |
| CC#CC1=CCOO1.Cl | 16 ± 1 |
| C=C=C=C1CCOO1.Cl | 25 ± 1 |
| CC#C[C@@H]1OOC[C@@H]1Cl | 2 ± 1 |

CC[C@@H](C)CO[C@@H](N)[SiH3]

| product | reaction energy (kcal/mol) |
|---|---|
| CCC(C)CO[SiH2]CN | -36 ± 1 |
| CCC(C)CO.N=C[SiH3] | 17 ± 1 |
| CC[C@@H](C)CO[C@@H]([NH3+])[SiH2-] | 47 ± 1 |
| C=C(C)CC.NC(O)[SiH3] | 14 ± 1 |